Loss of ammonia, calculated (gas phase, electronic energies; products apart; closed-shell steps only; machine-learned potential, ±3 kJ/mol)

(reaction energy; kJ/mol)
CC(F)(S)/C(=C/S)CN>>C=C(C=S)C(C)(F)S.N  57
C[C@@H]1CCN[C@@H]1[C@@H](C)N>>C=C[C@H]1NCC[C@H]1C.N  69
C=CO[C@H]1[C@H](F)C[C@@H]1N>>C=CO[C@@H]1C=C[C@H]1F.N  92
C=C(C)/C(CN)=C(\C)Cl>>C=C(C)C(=C)C(=C)Cl.N  61
CC[SiH2]OCC(N)O>>CC[SiH2]OCC=O.N  61
C[C@@H]1O[C@H](N)CN1C>>CC1OC=CN1C.N  88
C[C@@H]1[C@H](N)NCC1(C)C>>CC1C=NCC1(C)C.N  33
CCNC(N=N)NN>>CCNC(=N)N=N.N  -101
C=C[C@@H](C)[C@@](C)(N)CC>>C=CC(C)C(=C)CC.N  64
CC(CO)CCN(C)N>>C/N=C/CC(C)CO.N  -65
NC1(F)N=CCN1>>Fc1ncc[nH]1.N  17
C/C(CONCF)=N\CN>>C=NC(=C)CONCF.N  70